Substituent effects on [R]C1CS1 with hydrogen chloride, computed (electronic energies, gas phase; relative to separate molecules; lowest routes found; from a machine-learned potential)

R = 4-(trifluoromethyl)phenyl: Cl.FC(F)(F)c1ccc(C2CS2)cc1 → FC(F)(F)c1ccc(C(S)CCl)cc1

R,barrier / kJ/mol,reaction energy / kJ/mol
fluoromethyl,198 ± 2,-58 ± 2
trifluoromethoxy,210 ± 3,-63 ± 3
chloromethyl,187 ± 2,-65 ± 2
cyclopropyl,194 ± 2,-59 ± 2
ethynyl,202 ± 2,-61 ± 2
cyanomethyl,190 ± 2,-65 ± 2
aminomethyl,184 ± 2,-68 ± 2
methylthio,204 ± 2,-59 ± 2
4-(trifluoromethyl)phenyl,200 ± 4,-55 ± 4
methylsulfonyl,201 ± 3,-59 ± 2